Calculated reactions, lowest barriers found (gas phase, electronic energies; relative to separate molecules; closed-shell steps only; ±0.02 eV)

{
  "reactant": "CCCSSC.ClC1=CSCC1",
  "reactions_ev": [
    {
      "product": "CC[C@@H](SSC)[C@H]1SCC[C@@H]1Cl",
      "reaction_energy": -1.07,
      "barrier": 3.85,
      "type": "addition"
    }
  ]
}

---

{
  "reactant": "Cc1cn(C)nc1S",
  "reactions_ev": [
    {
      "product": "Cc1cn(C)[nH]c1=S",
      "reaction_energy": 0.37,
      "barrier": 1.76,
      "type": "[1,3] hydrogen shift"
    },
    {
      "product": "CC1C=[N+](C)N=C1[S-]",
      "reaction_energy": 1.1,
      "barrier": 2.69
    },
    {
      "product": "[CH2-][n+]1cc(C)c(S)[nH]1",
      "reaction_energy": 2.37,
      "barrier": 3.17,
      "type": "[1,3] hydrogen shift"
    },
    {
      "product": "CC1=[C-][NH+](C)N=C1S",
      "reaction_energy": 2.79,
      "barrier": 3.67,
      "type": "[1,2] hydrogen shift"
    }
  ]
}